Loss of ketene, calculated (electronic energies, gas phase; products apart; closed-shell steps only; ±2 kJ/mol)

reaction energy, barrier in kJ/mol
C=C(N)OC(=C)O | C=C=O.CC(N)=O | -64 | 72
C#COC(C)(C)/C(C)=C\O | C=C(C)/C(C)=C\O.C=C=O | -67 | 107
C#CN(NC)C(=C)O | C=C=NNC.C=C=O | +2 | 175
CC(=O)C(=O)C(=S)Br | C=C=O.O=C=C(S)Br | +163 | 213
C=C(O)C(C)(Br)C#N | C=C=O.CC(Br)=C=N | +171 | 241
CC(=O)O/C=C\Br | C=C=O.O=CCBr | +119 | 267
C#CN(NC)C(=C)O | C#CNNC.C=C=O | +74 | 285
CC(=O)C/C=C\Br | C=C=O.C=CCBr | +117 | 296
CC(=O)N/C=C/Br | C=C=O.N=CCBr | +152 | 338
C=C(O)C(C)(Br)C#N | C=C=O.CC(Br)C#N | +63 | 389